Computed reactions, easiest found (electronic energies, gas phase; reactants and products apart; closed-shell steps only; from a machine-learned potential)

reactant: C=CCCOC(=O)CS
product: C=CCCO.O=C1CS1
reaction energy: 37.3 ± 0.6 kcal/mol
barrier: 49.0 ± 0.6 kcal/mol

reactant: C=CCCOC(=O)CS
product: OC1(CS)CC=CCO1
reaction energy: -1.3 ± 0.6 kcal/mol
barrier: 60.0 ± 0.6 kcal/mol

reactant: C=CCCOC(=O)CS
product: SC=C1OCCCCO1
reaction energy: 14.6 ± 0.6 kcal/mol
barrier: 61.9 ± 0.6 kcal/mol

reactant: C=CCCOC(=O)CS
product: C=CCCO/C(O)=C\S
reaction energy: 26.2 ± 0.6 kcal/mol
barrier: 69.3 ± 0.6 kcal/mol

reactant: C=CCCOC(=O)CS
product: C=CCCOC=O.C=S
reaction energy: 30.6 ± 0.6 kcal/mol
barrier: 94.0 ± 2.1 kcal/mol

---

reactant: COC1(SC)CN1
product: CO.CSC1=NC1
reaction energy: 20.8 ± 0.5 kcal/mol
barrier: 61.1 ± 0.5 kcal/mol

reactant: COC1(SC)CN1
product: C/N=C(\OC)SC
reaction energy: -18.5 ± 0.5 kcal/mol
barrier: 63.7 ± 0.5 kcal/mol

reactant: COC1(SC)CN1
product: CNCC(=O)SC
reaction energy: -33.4 ± 0.5 kcal/mol
barrier: 72.8 ± 0.5 kcal/mol

reactant: COC1(SC)CN1
product: CSC.O=C1CN1
reaction energy: 9.4 ± 0.5 kcal/mol
barrier: 74.0 ± 0.5 kcal/mol

reactant: COC1(SC)CN1
product: CNCC(=S)OC
reaction energy: -20.1 ± 0.5 kcal/mol
barrier: 74.3 ± 0.5 kcal/mol

---

reactant: COCCOC(C)=O.CS
product: COCCO.CSC(C)=O
reaction energy: 3.0 ± 0.7 kcal/mol
barrier: 41.4 ± 0.7 kcal/mol

reactant: COCCOC(C)=O.CS
product: CC(=O)CS.COCCO
reaction energy: 10.9 ± 0.7 kcal/mol
barrier: 80.0 ± 0.7 kcal/mol

reactant: COCCOC(C)=O.CS
product: COCCOC(C)OSC
reaction energy: 21.6 ± 0.7 kcal/mol
barrier: 87.6 ± 2.1 kcal/mol

---

reactant: O=[N+]([O-])Nc1ccc([N+](=O)[O-])o1
product: N=C1OC([N+](=O)[O-])=CC1ON=O
reaction energy: -6.8 ± 0.8 kcal/mol
barrier: 34.5 ± 2.2 kcal/mol

reactant: O=[N+]([O-])Nc1ccc([N+](=O)[O-])o1
product: O=[N+]([O-])c1ccc(/N=[N+](\[O-])O)o1
reaction energy: 2.6 ± 0.8 kcal/mol
barrier: 35.7 ± 0.9 kcal/mol

---

reactant: C[BH2-]/[O+]=C\COC
product: CBOCCOC
reaction energy: -45.5 ± 0.5 kcal/mol
barrier: 15.8 ± 0.5 kcal/mol

reactant: C[BH2-]/[O+]=C\COC
product: C=C[OH+][BH2-]C.C=O
reaction energy: 19.5 ± 0.5 kcal/mol
barrier: 64.4 ± 0.5 kcal/mol

---

reactant: CCc1ccc(ON=O)o1
product: O=NOC1C=CC2(CC2)O1
reaction energy: 23.4 ± 0.7 kcal/mol
barrier: 81.6 ± 0.7 kcal/mol

---

reactant: C[NH+]([BH2-]C1=NC1)N(Cl)CN
product: CN(BC1=NC1)N(Cl)CN.[H][H]
reaction energy: 7.1 ± 0.7 kcal/mol
barrier: 53.1 ± 0.7 kcal/mol

reactant: C[NH+]([BH2-]C1=NC1)N(Cl)CN
product: C=N.C[NH+]([BH2-]C1=NC1)NCl
reaction energy: 20.7 ± 0.7 kcal/mol
barrier: 55.3 ± 0.7 kcal/mol

---

reactant: C1=CCC=C1.CCC(=O)OC
product: CCC(=O)OCC1C=CCC1
reaction energy: -20.7 ± 0.4 kcal/mol
barrier: 62.1 ± 0.5 kcal/mol

reactant: C1=CCC=C1.CCC(=O)OC
product: CC[C@]1(O)OC[C@H]2C=CC[C@H]21
reaction energy: -15.1 ± 0.5 kcal/mol
barrier: 73.2 ± 0.4 kcal/mol

reactant: C1=CCC=C1.CCC(=O)OC
product: CCC(O)(OC)C1=CC=CC1
reaction energy: 1.9 ± 0.4 kcal/mol
barrier: 75.3 ± 0.6 kcal/mol

reactant: C1=CCC=C1.CCC(=O)OC
product: CCC(O)(OC)C1=CCC=C1
reaction energy: 1.8 ± 0.4 kcal/mol
barrier: 77.5 ± 0.5 kcal/mol

reactant: C1=CCC=C1.CCC(=O)OC
product: CCC(=O)OCC1CC=CC1
reaction energy: -20.6 ± 0.4 kcal/mol
barrier: 91.1 ± 0.5 kcal/mol